Lowest calculated barriers found (gas phase, electronic energies; ±0.7 kcal/mol)

Start: CC1=CC(C=S)=C(O)NO1
- CC1=C/C(=C/S)C(=O)NO1: ΔE -7.9 kcal/mol, Ea = 0.6 kcal/mol
- CC(=O)/C=C(/C=S)C(=N)O: ΔE -26.2 kcal/mol, Ea = 27.4 kcal/mol
- CC1=CC(C=S)=C([O-])[NH2+]O1: ΔE 20.3 kcal/mol, Ea = 46.1 kcal/mol
- C[C@]12C[C@@]1(C=S)C(O)=NO2: ΔE 11.6 kcal/mol, Ea = 53.1 kcal/mol
- CC1=C/C(=C/S)C(O)=NO1: ΔE -3.7 kcal/mol, Ea = 61.7 kcal/mol